Retro-[2+2] cycloaddition, calculated reaction energy and barrier (electronic energies, gas phase; products apart; closed-shell steps only)

(reaction energy, barrier; kJ/mol)
C=C=C(C)C1(C)BON1 | B=O.C=C=C(C)C(C)=N | -186 ± 3 | 113 ± 3
N[C@H]1O[C@@H](N)C12CCC2 | NC=C1CCC1.NC=O | 7 ± 3 | 169 ± 3
C[C@H](O)[C@@H]1COC1=O | C=CC(C)O.O=C=O | -48 ± 1 | 176 ± 2
CSC1(C#N)COC1 | C=C(C#N)SC.C=O | 29 ± 2 | 228 ± 9
CC1(F)CNP1 | C=N.CC(F)=P | 120 ± 2 | 262 ± 9
CCC1(OC)CCN1 | C=C(CC)OC.C=N | 69 ± 2 | 263 ± 9
CCN1C[C@H](C)[C@@H]1C | C/C=C\C.C=NCC | 70 ± 2 | 269 ± 9
CC[C@]1(C)CO[C@H]1C | C/C=C(\C)CC.C=O | 53 ± 1 | 273 ± 1
CC[C@]1(CP)CC[C@H]1F | C=C.CC/C(=C/F)CP | 103 ± 3 | 278 ± 9
O[C@]1(F)OC[C@@H]1F | C=CF.O=C(O)F | -32 ± 2 | 282 ± 2
CO[C@H]1CO[C@]1(C)C(C)=O | C=COC.CC(=O)C(C)=O | 14 ± 2 | 289 ± 2
CC(C)(O)C1C=CO1 | C#C.CC(C)(O)C=O | 68 ± 1 | 317 ± 1